Computed barriers for different R in [R]C=C=C with phenol ([4+2] cycloaddition) (gas phase, electronic energies; relative to separate molecules; lowest routes found; machine-learned potential, ±2 kJ/mol)

R = fluoro: C=C=CF.Oc1ccccc1 → C=C1[C@@H](F)[C@H]2C=C[C@]1(O)C=C2

barrier, reaction energy (kJ/mol)
- fluoro  136  -60
- dimethylphosphino  138  -20
- methyl  144  -35
- methoxy  150  -33
- tert-butyl  166  -10